O=C1C=CC(=O)C(S)=C1 with 10 partners: lowest calculated barriers found (gas phase, electronic energies; relative to separate molecules; products in contact; ±0.04 eV)

- imidazole → O=C1C=CC(=O)C([S-])=C1.c1c[nH+]c[nH]1 (barrier 0.29 eV, reaction energy 0.25 eV)
- nitrone → CN1C[C@H]2C(=O)C=C(S)C(=O)[C@H]2O1 (barrier 0.30 eV, reaction energy -1.03 eV)
- N,N-dimethylvinylamine → CC=[N+](C)C.O=C1C=CC(=O)C([S-])=C1 (barrier 0.33 eV, reaction energy 0.02 eV)
- formonitrile oxide → O=C1C(S)=CC(=O)[C@H]2C=NO[C@@H]12 (barrier 0.40 eV, reaction energy -1.56 eV)
- dimethylamine → C[NH+](C)C1C=C([O-])C(S)=CC1=O (barrier 0.47 eV, reaction energy 0.46 eV)
- phosphaethene → O=C1C=CC(O)=C2SPCC12 (barrier 0.48 eV, reaction energy -2.00 eV)
- pyrrole → O=C1C(S)=CC(=O)[C@@H]2[C@H]1[C@H]1C=C[C@@H]2N1 (barrier 0.74 eV, reaction energy -0.11 eV)
- hydrogen bromide → O=C1C=CC(O)(Br)C(S)=C1 (barrier 0.95 eV, reaction energy -0.22 eV)
- hydrogen chloride → O=C1C=CC(O)(Cl)C(S)=C1 (barrier 1.19 eV, reaction energy -0.11 eV)
- acetic acid → CC(O)(O)C1C(=O)C=CC(=O)C1=S (barrier 1.34 eV, reaction energy 0.40 eV)